Easiest calculated reactions found for OB(O)CCCl, by partner (gas phase, electronic energies; reactants and products apart; from a machine-learned potential)

methanol: COB(O)CCCl.O, barrier 22 ± 1 kcal/mol, ΔE -2 ± 1 kcal/mol
diazomethane: C=NN(CCCl)B(O)O, barrier 32 ± 1 kcal/mol, ΔE -37 ± 1 kcal/mol
vinyl alcohol: CC(O)OB(O)CCCl, barrier 39 ± 1 kcal/mol, ΔE -21 ± 1 kcal/mol
methyl vinyl ether: COC(C)OB(O)CCCl, barrier 41 ± 1 kcal/mol, ΔE -18 ± 1 kcal/mol
cyclopentadiene: OB(O)[C@@H](CCl)[C@H]1C=CCC1, barrier 49 ± 2 kcal/mol, ΔE -17 ± 1 kcal/mol